Easiest reactions found, calculated (electronic energies, gas phase; products apart; closed-shell steps only; machine-learned potential, ±2 kJ/mol)

product, barrier, reaction energy (kJ/mol)

From C=C1CCC(=C=O)OC1C
C/C=C1/CCC(=O)C(=O)C1	121	-117
C/C=C1\CCC(=O)C(=O)C1	123	-117
C=CC(=C)CCC(=O)C=O	204	-33
C=C(CC=C=C=O)C(C)O	353	65

* * *

From N=C(CN)CCF
N/C=C(/N)CCF	270	0
CN.N#CCCF	365	31
CCF.N#CCN	416	21

* * *

From BCC1(C)COC1=O
CC1(C=O)CBOC1	93	-186
BCC(=C)C.O=C=O	131	-66
BCC(C)=C=O.C=O	260	163
B[C@H]1C(=O)[C@@]1(C)CO	264	122

* * *

From CC1=NCOCO1
C=NC(C)=O.C=O	150	103
C=O.C=O.CC#N	253	157
C=C1NCOCO1	294	74

* * *

From C=NC[C@H](C)[C@](C)(N)CC
C=NCCC.CCC(C)=N	405	56

* * *

From CSC(N)C(=O)S
CSC(N)C(O)=S	136	16
C=S.N/C=C(\O)S	214	170
CS/C(N)=C(\O)S	294	53
CSCN.O=C=S	295	-23

* * *

From CC/N=C(\Cl)C(N)CC=O
C=CO.CC/N=C(\Cl)C=N	177	118
CCN=C=C(N)CC=O.Cl	180	133
CCN1C(Cl)=C(N)CC1O	187	5
CC/N=C(\Cl)C(N)/C=C\O	191	13
CC/N=C1\NC1CC=O.Cl	210	176
CC/N=C(\Cl)[C@H]1C[C@H](O)N1	211	40
C/C=N/C(Cl)=C/CC=O.N	310	66

* * *

From CCC(N)(C#CP)N(C)N
C=NN.CCC(N)=C=CP	195	58
C/C=C(/N)C#CP.CNN	285	75
CCC1(N(C)N)N/C1=C/P	387	31